Calculated start, saddle point and product (gas phase, no zero-point energy; from a machine-learned potential, ±0.6 kcal/mol)

CC=C=C(CF)CF → C=C(CF)/C(F)=C/C ([1,3] shift of a group)

16
reactant, positions in Å
C 2.2 1.0 -1.2
C 1.2 1.3 -0.1
C 0.2 0.5 0.2
C -0.8 -0.3 0.4
C -2.1 -0.2 -0.2
F -2.4 -1.3 -1.0
C -0.6 -1.5 1.4
F -1.5 -1.3 2.4
H 2.0 0.1 -1.7
H 2.2 1.8 -1.9
H 3.2 1.0 -0.8
H 1.3 2.2 0.5
H -2.9 -0.1 0.5
H -2.1 0.7 -0.9
H 0.4 -1.5 1.8
H -0.9 -2.4 0.9

16
transition state, 60.1 kcal/mol above the reactant
C 2.0 0.9 -1.5
C 1.2 1.1 -0.3
C 0.1 0.4 0.1
C -0.9 -0.2 0.7
C -2.0 -0.2 -0.1
F -0.6 -0.5 -1.6
C -0.8 -1.2 1.9
F -1.2 -0.6 3.0
H 1.6 0.0 -2.1
H 2.0 1.8 -2.1
H 3.0 0.7 -1.2
H 1.4 1.9 0.4
H -2.7 -1.1 -0.1
H -2.3 0.6 -0.8
H 0.3 -1.4 2.0
H -1.3 -2.1 1.7

16
product, -16.2 kcal/mol relative to the reactant
C 2.3 0.2 -1.4
C 1.2 0.1 -0.3
C -0.1 0.0 -0.6
C -1.2 -0.1 0.4
C -2.4 -0.0 -0.0
F -0.5 0.1 -1.9
C -0.8 -0.2 1.8
F -1.9 -0.3 2.6
H 1.9 0.1 -2.4
H 2.9 1.1 -1.2
H 3.0 -0.6 -1.2
H 1.5 0.0 0.7
H -3.2 -0.1 0.7
H -2.7 0.1 -1.1
H -0.2 0.7 2.1
H -0.2 -1.1 2.0

Bond lengths, start to saddle to product (Å; atoms in order): C5–F6 1.39, 2.00, 2.71; C3–F6 3.36, 2.01, 1.35